Calculated barriers (electronic energies, gas phase; relative to separate molecules; closed-shell steps only)

# NC1(CNO)CCC1=S

| product | barrier (kcal/mol) |
|---|---|
| N/C(=C\NO)CCC=S | 49.9 ± 0.6 |
| N=CC1(N)CCC1=S.O | 60.2 ± 0.6 |
| CCC1(N)CNOC1=S | 69.0 ± 0.6 |

# O=C1[C@@H]2OCC[C@]12Cl

| product | barrier (kcal/mol) |
|---|---|
| O=C(Cl)C1=COCC1 | 20.2 ± 0.6 |
| ClC1=COCC1.[C-]#[O+] | 33.2 ± 0.6 |
| O=CC1(Cl)C=[O+][CH-]C1 | 47.6 ± 0.7 |

# CC(C)OCN.O=C1[C@H]2S[C@@H]12

| product | barrier (kcal/mol) |
|---|---|
| CC(C)OC[NH2+][C@]1([O-])[C@@H]2S[C@@H]21 | 1.3 ± 0.8 |
| CC(C)OCN.O=CC1=CS1 | 61.1 ± 0.8 |

# C=C=CCC(C)(O)C=O

| product | barrier (kcal/mol) |
|---|---|
| C=CC=C.CC(=O)C=O | 43.2 ± 0.4 |
| CC1=CCC(C)(C=O)O1 | 60.8 ± 0.4 |
| C=C=CCC(C)=O.[C-]#[O+].[H][H] | 67.2 ± 0.4 |
| C=C=CC.CC(O)=C=O | 74.1 ± 0.4 |
| C=C=CC.CC(=O)C=O | 91.6 ± 0.4 |
| C.C=C=CCC(=O)C=O | 92.1 ± 0.4 |

# FC1SN=C(S)P1F

| product | barrier (kcal/mol) |
|---|---|
| FC1SNC(=S)P1F | 34.0 ± 0.6 |
| FC1=S=NC(S)P1F | 50.2 ± 0.6 |
| FC1SP1F.N#CS | 50.8 ± 0.6 |
| FC=S.FP1N=C1S | 58.4 ± 2.1 |
| F.Fc1pc(S)ns1 | 62.0 ± 0.6 |
| FPC(F)SN=C=S | 68.3 ± 0.6 |

# CCNC(N)(O)C(=O)ON

| product | barrier (kcal/mol) |
|---|---|
| CCNC(=O)C(=O)ON.N | 39.9 ± 0.7 |
| CCNC(=N)C(=O)ON.O | 45.6 ± 0.7 |
| CCN.N=C(O)C(=O)ON | 53.6 ± 0.7 |

# C[C@@]12C[C@@H](CNO1)O2

| product | barrier (kcal/mol) |
|---|---|
| C=C(C)ONCC=O | 43.6 ± 0.6 |
| C=CCNOC(C)=O | 45.6 ± 0.6 |
| CC1=CC(CNO)O1 | 64.0 ± 0.6 |
| CC1(O)CC=CNO1 | 66.3 ± 0.6 |
| C=C1CC(CNO)O1 | 67.2 ± 0.6 |

# C=NCF.F[C@@]1(Cl)[C@@H]2CN21

| product | barrier (kcal/mol) |
|---|---|
| FC/N=C\N1CCC1(F)Cl | 61.7 ± 2.1 |

# COC(Br)/N=C(/C)N

| product | barrier (kcal/mol) |
|---|---|
| CC(=N)/N=C\Br.CO | 38.1 ± 0.6 |
| C/C(N)=N/C=O.CBr | 53.9 ± 0.6 |

# CO[C@@]1(N)CO[C@@H]1S

| product | barrier (kcal/mol) |
|---|---|
| COC(N)(C=S)CO | 33.7 ± 0.6 |
| COC(=N)C(S)OC | 70.2 ± 0.6 |

# CC(OCO)C(C)(C)Cl

| product | barrier (kcal/mol) |
|---|---|
| C=O.CC(O)C(C)(C)Cl | 47.7 ± 0.6 |
| C=C(C)C(C)OCO.Cl | 53.0 ± 0.7 |
| CC(C)(C)C(Cl)OCO | 65.8 ± 0.6 |
| C=O.CC(=O)C(C)(C)Cl.[H][H] | 71.3 ± 0.6 |
| C=CC(C)(C)Cl.OCO | 71.6 ± 0.6 |
| CCC(C)(C)Cl.O=CO | 89.4 ± 2.1 |

# C=C=C1NCOC1(C)C

| product | barrier (kcal/mol) |
|---|---|
| C=CC1=NCOC1(C)C | 52.5 ± 0.6 |
| C=C(C)OCNC#CC | 60.3 ± 0.6 |
| C=CC(NC=O)=C(C)C | 66.2 ± 0.6 |
| C=C1C(=N)C1(C)C.C=O | 66.9 ± 0.6 |
| C=C=C(N=C)C(C)(C)O | 67.5 ± 0.6 |